Easiest reactions found, calculated (electronic energies, gas phase; products apart; closed-shell steps only; from a machine-learned potential)

**[BH3-][O+](C)COCc1ccc([N+](=O)[O-])cc1**

| product | barrier (kJ/mol) | reaction energy (kJ/mol) |
|---|---|---|
| [BH3-][O+](C)COCc1ccc(ON=O)cc1 | 276 ± 4 | 13 ± 4 |

---

**C=C(F)C(=C/C)/N=C/C**

| product | barrier (kJ/mol) | reaction energy (kJ/mol) |
|---|---|---|
| C=C/C(=N\CC)C(=C)F | 168 ± 3 | 37 ± 3 |
| C=C(F)C1=N[C@@H](C)[C@H]1C | 175 ± 3 | 27 ± 3 |
| C=C(F)/C(CC)=N\[C]C | 248 ± 3 | 113 ± 3 |
| CC#N.CC=C=C(C)F | 255 ± 3 | 71 ± 3 |
| C#CC(=C/C)/N=C/C.F | 303 ± 3 | 107 ± 3 |

---

**NCC1NCCPO1**

| product | barrier (kJ/mol) | reaction energy (kJ/mol) |
|---|---|---|
| NC/C=N/CCPO | 160 ± 2 | 32 ± 2 |
| NCCNCCP=O | 178 ± 2 | 42 ± 2 |
| [NH3+]C[C-]1NCCPO1 | 298 ± 2 | 283 ± 2 |
| N/C=C/NCCPO | 326 ± 2 | 51 ± 2 |
| N/C=C\OPCCN | 335 ± 2 | 80 ± 2 |
| C=NC(CN)OPC | 347 ± 9 | 72 ± 2 |
| CCNC1CNPO1 | 396 ± 2 | -17 ± 2 |